Computed reactions and their energies (gas phase, no zero-point energy; relative to separate molecules; products apart, ions in contact; closed-shell steps only)

{"reactant": "C1=CNC=NC1.N=C=C=O", "reactions_kcal_mol": [{"product": "NC(=C=O)C1C=NC=NC1", "reaction_energy": -37, "error": 1, "type": "addition"}, {"product": "C1=C[N-]C=NC1.[NH2+]=C=C=O", "reaction_energy": 14, "error": 2, "type": "hydrogen transfer between molecules"}, {"product": "N=C1C(=O)[NH+]2C=NCC1[CH-]2", "reaction_energy": -1, "error": 1, "type": "cycloaddition"}]}
{"reactant": "CCNC(=N)CC(C)=O", "reactions_kcal_mol": [{"product": "C=C(C)O.CCNC#N", "reaction_energy": 31, "error": 1}, {"product": "C=C.CC(=O)CC(=N)N", "reaction_energy": 22, "error": 1, "type": "loss of ethylene"}, {"product": "CC(C)=O.CCNC#N", "reaction_energy": 20, "error": 1, "type": "loss of acetone"}]}
{"reactant": "CN1CN2CCP1C2C=C=N", "reactions_kcal_mol": [{"product": "CN1CNCCP1/C=C/C#N", "reaction_energy": -14, "error": 1}, {"product": "CN1CN=CCP1/C=C\\C=N", "reaction_energy": -4, "error": 1}, {"product": "CN1C[NH+]2CCP1C2C#C[NH-]", "reaction_energy": 47, "error": 1, "type": "[1,3] hydrogen shift"}, {"product": "CN1CN2CCP1C2CC#N", "reaction_energy": -25, "error": 1}]}
{"reactant": "C=CC(=O)Cn1cccc1C", "reactions_kcal_mol": [{"product": "C[C@H]1C=C[C@@H]2C=CC(=O)CN21", "reaction_energy": 6, "error": 1}, {"product": "C/C=C([O-])\\C=[N+]1\\C=CC=C1C", "reaction_energy": 41, "error": 2, "type": "[1,4] hydrogen shift"}, {"product": "C=C1C(=O)CN2CC=CC12C", "reaction_energy": 10, "error": 1}]}
{"reactant": "CN1C[C@@]12C[C@@H](Cl)C2", "reactions_kcal_mol": [{"product": "CN1CC12C=CC2.Cl", "reaction_energy": 25, "error": 1, "type": "loss of hydrogen chloride"}, {"product": "CNCC1=CC(Cl)C1", "reaction_energy": -6, "error": 1}]}
{"reactant": "C#CC1=C(F)CCO1", "reactions_kcal_mol": [{"product": "C=C=C1OCC=C1F", "reaction_energy": -4, "error": 1, "type": "[1,5] hydrogen shift"}, {"product": "C#CC1=C=CCO1.F", "reaction_energy": 59, "error": 1, "type": "loss of hydrogen fluoride"}]}
{"reactant": "C=C1NC(=O)[C@H](F)[C@H](C)[C@H]1Br", "reactions_kcal_mol": [{"product": "C=C1N=C(O)[C@H](F)[C@H](C)[C@H]1Br", "reaction_energy": 10, "error": 1, "type": "[1,3] hydrogen shift"}, {"product": "Br.C=C1C=C(C)C(F)C(=O)N1", "reaction_energy": 14, "error": 1, "type": "loss of hydrogen bromide"}, {"product": "C=CC(F)C(=O)N/C(C)=C\\Br", "reaction_energy": 24, "error": 1}, {"product": "CC1=NC(=O)[C@H](F)[C@H](C)[C@H]1Br", "reaction_energy": 7, "error": 1, "type": "[1,3] hydrogen shift"}, {"product": "C=C1NC(O)=C(F)[C@H](C)[C@H]1Br", "reaction_energy": 22, "error": 1, "type": "[1,3] hydrogen shift"}, {"product": "C=CC(Br)C(=C)N/C(O)=C/F", "reaction_energy": 48, "error": 1}]}
{"reactant": "C#C/C=C1\\NO1", "reactions_kcal_mol": [{"product": "C#CC1N=C1O", "reaction_energy": -33, "error": 1}, {"product": "C#C[C@H]1[C@@H]2ON12", "reaction_energy": 16, "error": 1}]}
{"reactant": "NS[C@](F)(CP)O[C@H](N)S", "reactions_kcal_mol": [{"product": "NS[C@](F)(CP)O[C@H]([NH3+])[S-]", "reaction_energy": 17, "error": 1, "type": "[1,3] hydrogen shift"}]}
{"reactant": "C/C=C(/O)Br.[SiH3][C@H]1C2=C[C@@H]21", "reactions_kcal_mol": [{"product": "CC=C=O.[SiH3][C@@H]1C=C[C@H]1Br", "reaction_energy": -58, "error": 1}]}
{"reactant": "COCPC(C)CN", "reactions_kcal_mol": [{"product": "C=PC(C)CN.CO", "reaction_energy": 14, "error": 1, "type": "loss of methanol"}, {"product": "C=[PH](OC)C(C)CN", "reaction_energy": 1, "error": 1, "type": "[1,2] shift of a group"}, {"product": "C=C(C)PCOC.N", "reaction_energy": 14, "error": 1, "type": "loss of ammonia"}, {"product": "C/C=P/COC.CN", "reaction_energy": 24, "error": 1, "type": "loss of methylamine"}, {"product": "C=N.CCPCOC", "reaction_energy": 22, "error": 1}]}
{"reactant": "OC[SiH2]CC1([SiH3])CC1", "reactions_kcal_mol": [{"product": "C[SiH](O)CC1([SiH3])CC1", "reaction_energy": -51, "error": 1}, {"product": "O[SiH2]CCC1([SiH3])CC1", "reaction_energy": -40, "error": 1}, {"product": "C=CC([SiH3])C[SiH2]CO", "reaction_energy": -4, "error": 1}, {"product": "CCC(=[SiH2])C[SiH2]CO", "reaction_energy": 12, "error": 1}, {"product": "CC1([SiH3])COC[SiH2]C1", "reaction_energy": -16, "error": 1}]}